Calculated reaction path (gas phase, electronic energies; from a machine-learned potential, ±3 kJ/mol)

CC=C=C=CCC(C)(Cl)NO → CC=C=C=CC/C(C)=N/O.Cl (loss of hydrogen chloride)

Start (Å)
C 0.33 -3.15 3.05
C 1.53 -2.56 2.37
C 1.48 -1.48 1.62
C 1.39 -0.43 0.91
C 1.27 0.67 0.19
C -0.04 1.38 0.01
C -0.72 1.13 -1.35
C -1.95 2.00 -1.52
Cl -1.28 -0.61 -1.38
N 0.25 1.38 -2.37
O -0.32 1.14 -3.66
H 0.16 -4.17 2.73
H -0.56 -2.56 2.84
H 0.49 -3.17 4.13
H 2.48 -3.07 2.49
H 2.14 1.09 -0.29
H 0.11 2.46 0.08
H -0.74 1.07 0.78
H -2.45 1.76 -2.45
H -1.64 3.05 -1.54
H -2.63 1.84 -0.70
H 0.99 0.69 -2.30
H -0.21 1.99 -4.10

Saddle point (Å), 125 kJ/mol above the start
C 0.68 -2.49 3.95
C 1.72 -2.16 2.92
C 1.49 -1.39 1.87
C 1.26 -0.64 0.87
C 0.98 0.14 -0.15
C -0.38 0.76 -0.30
C -0.75 1.32 -1.62
C -2.05 2.01 -1.79
Cl -0.88 -1.28 -2.58
N 0.13 1.37 -2.58
O -0.30 1.89 -3.78
H 0.51 -3.56 3.99
H -0.26 -2.00 3.73
H 1.01 -2.17 4.94
H 2.71 -2.58 3.05
H 1.77 0.38 -0.86
H -0.48 1.61 0.39
H -1.16 0.04 -0.04
H -2.55 1.59 -2.66
H -1.89 3.08 -1.98
H -2.66 1.88 -0.90
H 0.67 0.50 -2.68
H 0.51 2.13 -4.25

Product (Å), -9 kJ/mol from the start
C 0.15 -3.09 3.21
C 1.29 -2.52 2.42
C 1.22 -1.42 1.70
C 1.15 -0.36 1.00
C 1.07 0.73 0.26
C -0.18 1.55 0.14
C -0.74 1.63 -1.26
C -1.94 2.47 -1.51
Cl 1.91 -1.03 -3.22
N -0.14 0.96 -2.17
O -0.74 1.12 -3.42
H -0.11 -4.08 2.84
H -0.73 -2.45 3.14
H 0.42 -3.19 4.26
H 2.23 -3.05 2.44
H 1.94 1.06 -0.29
H 0.01 2.58 0.47
H -0.95 1.15 0.80
H -2.69 1.90 -2.06
H -1.67 3.33 -2.14
H -2.36 2.83 -0.58
H 1.16 -0.24 -2.49
H -0.20 0.55 -3.98

Bond lengths, start to saddle to product (Å; atoms in order): C7–Cl9 1.83, 2.77, 4.23; N10–H22 1.01, 1.03, 1.80; Cl9–H22 2.77, 2.36, 1.31